Calculated relative energies of isomers, kJ/mol (gas phase, electronic energies; best shapes found; from a machine-learned potential, ±3 kJ/mol)

C=C/C(=C/N)C(O)P(C)Cl < C=C[C@]1(CN)O[C@H]1P(C)Cl < C=C=C(CN)C(O)P(C)Cl < C[C@@H]1NC[C@]12O[C@H]2P(C)Cl
0, 85, 92, 120